Reactions found by calculation (gas phase, electronic energies; products apart; from a machine-learned potential, ±0.7 kcal/mol)

C[O:3][C:1](CBr)(C1CCC1)[OH:2] → BrC[C:1](C1CCC1)=[O:2].C[OH:3] (loss of methanol): broken C1–O3, O2–H4; formed O3–H4; Ea = 45.8 kcal/mol, reaction energy 12.1 kcal/mol

CO[C:1](CBr)([OH:2])[CH:3]1CCC1 → CO[C:1](CBr)=[C:3]1CCC1.[OH2:2] (loss of water): broken C1–O2, C3–H4; formed O2–H4; Ea = 66.5 kcal/mol, reaction energy 20.6 kcal/mol

CO[C:1](C1CCC1)([OH:2])[CH2:3]Br → CO/[C:1](C1CCC1)=[CH:3]\Br.[OH2:2] (loss of water): broken C1–O2, C3–H4; formed O2–H4; Ea = 68.2 kcal/mol, reaction energy 21.8 kcal/mol

CO[C:1](C1CCC1)([OH:2])[CH2:3]Br → Br[CH3:3].CO[C:1](C1CCC1)=[O:2] (loss of bromomethane): broken C1–C3, O2–H4; formed C3–H4; Ea = 74.3 kcal/mol, reaction energy -2.7 kcal/mol

CO[C:1](CBr)([OH:2])[CH:3]1CCC1 → C1C[CH2:3]C1.CO[C:1](CBr)=[O:2] (fragmentation): broken C1–C3, O2–H4; formed C3–H4; Ea = 83.6 kcal/mol, reaction energy 3.2 kcal/mol

C=CC[C:1](OC)([OH:2])[O:3]C(C)=[O:4] → C=CC[C:1](OC)=[O:2].CC(=[O:3])[OH:4] (loss of acetic acid): broken C1–O3, O2–H5; formed O4–H5; Ea = 10.1 kcal/mol, reaction energy -3.1 kcal/mol

CO[C:1](OC(C)=O)([OH:2])[CH2:3]C=[CH2:4] → C(=[CH2:3])[CH3:4].CO[C:1](OC(C)=O)=[O:2] (loss of propene): broken C1–C3, O2–H5; formed C4–H5; Ea = 48.0 kcal/mol, reaction energy 6.8 kcal/mol

C=CC[C:1](OC(C)=O)([OH:2])[O:3]C → C=CC[C:1](OC(C)=O)=[O:2].C[OH:3] (loss of methanol): broken C1–O3, O2–H4; formed O3–H4; Ea = 49.4 kcal/mol, reaction energy 13.2 kcal/mol

CO[C:1](O[C:4](C)=[O:5])([OH:2])[CH2:3]C=[CH2:6] → CO[C:1](O[C:4](C)([OH:5])[CH2:6]C=[CH2:3])=[O:2] (rearrangement): broken C1–C3, O2–H7; formed C4–C6, O5–H7; Ea = 58.9 kcal/mol, reaction energy -5.2 kcal/mol

C=C(C)[C:1](CC(F)F)([OH:2])[O:3]C → C=C(C)[C:1](CC(F)F)=[O:2].C[OH:3] (loss of methanol): broken C1–O3, O2–H4; formed O3–H4; Ea = 45.8 kcal/mol, reaction energy 7.6 kcal/mol

CC([C:1](O)(CC(F)F)[O:2][CH3:3])=[CH2:4] → CC(=[C:1](O)CC(F)F)[CH3:4].[O:2]=[CH2:3] (loss of formaldehyde): broken C1–O2, C3–H5; formed C4–H5; Ea = 49.6 kcal/mol, reaction energy 12.3 kcal/mol

C=C(C)[C:1](O)([O:2]C)[CH2:3]C(F)F → C=C(C)/[C:1](O)=[CH:3]/C(F)F.C[OH:2] (loss of methanol): broken C1–O2, C3–H4; formed O2–H4; Ea = 66.6 kcal/mol, reaction energy 17.0 kcal/mol

C=C(C)[C:1](OC)([OH:2])[CH2:3]C(F)F → C=C(C)[C:1](OC)=[O:2].FC(F)[CH3:3] (fragmentation): broken C1–C3, O2–H4; formed C3–H4; Ea = 73.0 kcal/mol, reaction energy -7.4 kcal/mol

COC(O)(C[CH:3](F)[F:4])[C:1](C)=[CH2:2] → CO[C@]1(O)C[C@H:3](F)[CH2:2][C@@:1]1(C)[F:4] (rearrangement): broken C3–F4; formed C1–F4, C2–C3; Ea = 98.1 kcal/mol, reaction energy -16.9 kcal/mol

C[C:1](c1ccc(F)cc1)([OH:2])[O:3]C → C[C:1](c1ccc(F)cc1)=[O:2].C[OH:3] (loss of methanol): broken C1–O3, O2–H4; formed O3–H4; Ea = 42.7 kcal/mol, reaction energy 8.9 kcal/mol

C[C:1](O)(c1ccc(F)c[cH:4]1)[O:2][CH3:3] → C/[C:1](O)=C1\C=CC(F)=C[CH2:4]1.[O:2]=[CH2:3] (loss of formaldehyde): broken C1–O2, C3–H5; formed C4–H5; Ea = 64.2 kcal/mol, reaction energy 43.9 kcal/mol

CO[C:1](c1ccc(F)cc1)([OH:2])[CH3:3] → CO[C:1](c1ccc(F)cc1)=[CH2:3].[OH2:2] (loss of water): broken C1–O2, C3–H4; formed O2–H4; Ea = 66.7 kcal/mol, reaction energy 16.7 kcal/mol

CO[C:1](C)([OH:2])[c:3]1ccc(F)cc1 → CO[C:1](C)=[O:2].Fc1cc[cH:3]cc1 (fragmentation): broken C1–C3, O2–H4; formed C3–H4; Ea = 77.7 kcal/mol, reaction energy -1.7 kcal/mol

CO[C:1](c1ccc(F)cc1)([OH:2])[CH3:3] → CO[C:1](c1ccc(F)cc1)=[O:2].[CH4:3] (loss of methane): broken C1–C3, O2–H4; formed C3–H4; Ea = 79.1 kcal/mol, reaction energy -6.5 kcal/mol

COC[C:1](CC(C)(C)C)([OH:2])[O:3]C → COC[C:1](CC(C)(C)C)=[O:2].C[OH:3] (loss of methanol): broken C1–O3, O2–H4; formed O3–H4; Ea = 50.0 kcal/mol, reaction energy 10.0 kcal/mol

COC[C:1](CC(C)(C)C)([OH:2])[O:3][CH3:4] → COC[C:1](CC(C)(C)C)=[O:2].[H:5][H:6].[O:3]=[CH2:4] (fragmentation): broken C1–O3, O2–H5, C4–H6; formed H5–H6; Ea = 69.4 kcal/mol, reaction energy 39.2 kcal/mol

CCC[C:1](Oc1ccccc1)([OH:2])[O:3]C → CCC[C:1](Oc1ccccc1)=[O:2].C[OH:3] (loss of methanol): broken C1–O3, O2–H4; formed O3–H4; Ea = 44.6 kcal/mol, reaction energy 1.0 kcal/mol

CC[CH2:1]C(O)(OC)Oc1c[cH:2]cc[cH:3]1 → CC[C@@H:1]1[C@](O)(OC)OC2=C[CH2:2]C=C[C@H:3]21 (rearrangement): broken C1–H4; formed C1–C3, C2–H4; Ea = 103.9 kcal/mol, reaction energy 12.4 kcal/mol